[R]CC(=O)CCO ([1,3] hydrogen shift): calculated barriers against R (gas phase, no zero-point energy; closed-shell steps only; lowest routes found)

R = trifluoromethyl: O=C(CCO)CC(F)(F)F → OCC/C(O)=C\C(F)(F)F

barrier, reaction energy (kcal/mol)
- trifluoromethyl  66.8 ± 0.7  9.1 ± 0.7
- formyl  57.4 ± 0.3  4.3 ± 0.3
- vinyl  67.4 ± 0.3  6.5 ± 0.3
- difluoromethyl  67.5 ± 0.6  12.5 ± 0.6
- H  69.0 ± 0.3  12.3 ± 0.2
- chloro  67.7 ± 0.5  9.5 ± 0.5
- amino  70.2 ± 0.5  11.8 ± 0.5
- carboxy  59.8 ± 0.4  3.1 ± 0.4
- acetyl  61.6 ± 0.4  4.9 ± 0.4
- fluoro  70.8 ± 0.5  12.0 ± 0.5
- ethynyl  62.9 ± 0.3  4.9 ± 0.3
- ethyl  72.0 ± 0.3  12.9 ± 0.3
- dimethylamino  68.7 ± 0.6  12.4 ± 0.6
- hydroxy  71.1 ± 0.3  13.0 ± 0.3
- bromo  67.4 ± 0.5  10.5 ± 0.5
- cyano  63.8 ± 0.6  2.6 ± 0.6
- mercapto  68.2 ± 0.5  9.8 ± 0.5